Calculated reactions, lowest barriers found (gas phase, no zero-point energy; relative to the pair in contact; products in contact; ±0.8 kcal/mol)

C=C=CCC(C)=O.C=[N+]([O-])[O-]

| product | barrier (kcal/mol) | reaction energy (kcal/mol) | kind |
|---|---|---|---|
| C=C=C/C=C(/C)[O-].C=[N+]([O-])O | 14.5 | 9.2 | hydrogen transfer between molecules |
| C=C=C/C=C(/C)[O-].C[N+](=O)[O-] | 16.5 | -4.5 | hydrogen transfer between molecules |